Calculated reaction energies (gas phase, no zero-point energy; closed-shell steps only; machine-learned potential)

# C=NN1CC(CN)C1=C

| product | reaction energy (kcal/mol) |
|---|---|
| C#CC(CN)C/N=N/C | 11.0 ± 0.6 |
| C=C1C2CNCNN1C2 | 7.0 ± 0.7 |
| [CH]NN1CC(CN)C1=C | 43.1 ± 0.6 |

# NC1(N=C=O)[C]N=[SiH]N1

| product | reaction energy (kcal/mol) |
|---|---|
| N=[SiH]N=C=C(N)N=C=O | -13.0 ± 2.1 |